Computed barriers for different R in [R]CC(=O)F with methylamine (electronic energies, gas phase; reactants and products apart; lowest routes found; machine-learned potential, ±3 kJ/mol)

R = propargyl: C#CCCC(=O)F.CN → C#CCCC(=O)NC.F

| R | barrier (kJ/mol) | reaction energy (kJ/mol) |
|---|---|---|
| carbamoyl | 35 | -63 |
| propargyl | 83 | -49 |
| silyl | 78 | -47 |
| 2-oxopropyl | 74 | -51 |
| allyl | 85 | -47 |
| ethyl | 79 | -46 |
| 4-cyanophenyl | 73 | -56 |
| dimethylamino | 52 | -64 |